Isomers, calculated energies in kcal/mol (gas phase, electronic energies; best shapes found)

C=C(F)N=N  0
CC(F)=[N+]=[N-]  3 ± 1
C=C(F)[NH+]=[N-]  25 ± 1

C=CN(C)/C(C=O)=N/C(N)F  0
C=CN(C)/C(C=O)=N\C(N)F  3 ± 1
C=CN(C)C1=CON1C(N)F  61 ± 1

C=C1NSC(F)C=C1N  0
C=C1N[S+](F)C=C[C-]1N  22 ± 1
NC1=C2C[C@@H]1[C@H](F)SN2  48 ± 1

F/C=N\CCC(F)SS  0
C[C@@H]1[C@@H](F)S[C@H](F)N1S  1 ± 1
F[C@@H]1CCN(S)[C@@H](F)S1  5 ± 1
F/C=C/CN(S)C(F)S  27 ± 1
CC[C@@H](F)S[C@H](F)N=S  33 ± 2

CC[C@H]1NC[C@H](C)CN1  0
CC[C@@H]1C[C@H](CN)CN1  3 ± 1
CC/C=N\CC(C)CN  15 ± 1

CC1(N)OCC=C1S  0
CC1(N)OCCC1=S  1 ± 1
CC(=N)/C(S)=C\CO  14 ± 1
C[C@@]12N[C@]1(S)CCO2  15 ± 1
C=C(N)/C(S)=C\CO  16 ± 1

CC/C=C(C=N)/C(C)=N/C  0
CCC1NC=C1/C(C)=N/C  13 ± 1
C/C=C/C1(/C(C)=N/C)CN1  14 ± 1

CC1=CNCC1=O  0
Cc1c[nH]cc1O  1 ± 1
CC1=C(O)CN=C1  10 ± 1
CC1=C(O)C=NC1  10 ± 1

COC(CF)C(N)=S  0
CO/C(CF)=C(\N)S  17 ± 1
CO/C(CF)=C(\[NH3+])[S-]  34 ± 1

C=C1CCO/C1=C/CC  0
CCC=C=C1CCOC1  17 ± 1
C=C(C#CCC)CCO  20 ± 1
CC=C=C=C(C)CCO  28 ± 1
CCC#C[C@@]1(C)C[C@H]1O  28 ± 1